Substituent effects on [R]CS(=O)(=O)Cl with water, computed (gas phase, electronic energies; reactants and products apart; lowest routes found; from a machine-learned potential, ±3 kJ/mol)

R = cyanomethyl: N#CCCS(=O)(=O)Cl.O → Cl.N#CCCS(=O)(=O)O

| R | barrier (kJ/mol) | reaction energy (kJ/mol) |
|---|---|---|
| methyl | 174 | -21 |
| dimethylphosphino | 175 | -29 |
| 2-hydroxyethyl | 175 | -22 |
| formyl | 175 | -36 |
| fluoro | 179 | -31 |
| tert-butyl | 180 | -24 |
| difluoromethyl | 183 | -30 |
| 2-oxopropyl | 184 | -37 |
| cyano | 184 | -34 |
| cyanomethyl | 186 | -30 |
| silyl | 187 | -22 |
| carboxymethyl | 187 | -37 |